Easiest reactions found, calculated (electronic energies, gas phase; products apart; from a machine-learned potential)

CC1=COC1N(C)O
  C/C(C=O)=C\N(C)O   ΔE -104 ± 2 kJ/mol, barrier 45 ± 2 kJ/mol
  C=NC1OC=C1C.O   ΔE -86 ± 2 kJ/mol, barrier 261 ± 2 kJ/mol
  CC1=COC(O)N1C   ΔE -248 ± 2 kJ/mol, barrier 295 ± 2 kJ/mol

C=CCCC(C)OC=C
  C=CC/C=C/C.CC=O   ΔE 29 ± 2 kJ/mol, barrier 201 ± 2 kJ/mol
  C=CCCC=C.CC=O   ΔE 38 ± 2 kJ/mol, barrier 202 ± 2 kJ/mol
  C=CC/C=C/C.C=CO   ΔE 68 ± 2 kJ/mol, barrier 280 ± 2 kJ/mol
  C=CCCC=C.C=CO   ΔE 77 ± 2 kJ/mol, barrier 292 ± 2 kJ/mol
  C#C.C=CCCC(C)O   ΔE 136 ± 2 kJ/mol, barrier 343 ± 2 kJ/mol
  C=CC.C=COC(=C)C   ΔE 84 ± 2 kJ/mol, barrier 353 ± 8 kJ/mol
  C.C=CC/C=C/OC=C   ΔE 92 ± 2 kJ/mol, barrier 499 ± 2 kJ/mol

COCNCC(=S)C=O
  COCN1CC1(S)C=O   ΔE 49 ± 3 kJ/mol, barrier 184 ± 3 kJ/mol
  COCN/C=C(/S)C=O   ΔE -64 ± 3 kJ/mol, barrier 233 ± 9 kJ/mol
  COCNC1S/C1=C/O   ΔE 44 ± 3 kJ/mol, barrier 240 ± 9 kJ/mol
  C=NCC(=S)C=O.CO   ΔE 69 ± 3 kJ/mol, barrier 248 ± 3 kJ/mol
  CO/C=N/CC(S)C=O   ΔE -64 ± 3 kJ/mol, barrier 263 ± 3 kJ/mol